Computed reactions, easiest found (electronic energies, gas phase; machine-learned potential, ±3 kJ/mol)

NCCC(=O)/C=C(\O)c1ccco1
- NCC/C(O)=C/C(=O)c1ccco1: Ea = 24 kJ/mol; ΔE 4 kJ/mol
- O=C1CCN[C@H]1[C@@H](O)c1ccco1: Ea = 324 kJ/mol; ΔE 41 kJ/mol
CC(=O)CCC(=O)/C=C(\O)[SiH3]
- CC(=O)CC/C(O)=C/C(=O)[SiH3]: Ea = 29 kJ/mol; ΔE 17 kJ/mol
- C[C@]12CCC(=C[C@](O)([SiH3])O1)O2: Ea = 240 kJ/mol; ΔE 171 kJ/mol
- CC(=O)CCC(=O)C([SiH2-])C=[OH+]: Ea = 253 kJ/mol; ΔE 135 kJ/mol
- CC(=O)CC/C(O)=C/C(O)=[SiH2]: Ea = 293 kJ/mol; ΔE 153 kJ/mol
- CC(=O)CCC(=O)/C=C\[SiH2]O: Ea = 325 kJ/mol; ΔE -132 kJ/mol